Computed reactions and their energies (electronic energies, gas phase; reactants and products apart; from a machine-learned potential, ±3 kJ/mol)

C=C[C@]1(O)OC[C@@H](Cl)C1=O
1. C=CC(=O)C(=O)C(Cl)CO; ΔE = +2 kJ/mol
2. C=CC1(O)OC=CC1=O.Cl; ΔE = +27 kJ/mol  (loss of hydrogen chloride)
3. OC12CCOC1=C(Cl)CO2; ΔE = +14 kJ/mol
4. C=CC1(O)O/C1=C(\Cl)CO; ΔE = +157 kJ/mol
5. C[C@@H]1O[C@]12OC[C@@H](Cl)C2=O; ΔE = +41 kJ/mol
6. C=C=C(O)C(=O)C(Cl)CO; ΔE = +77 kJ/mol

C=CC1=C(C)N1C=N
1. C=C=C(C=C)/N=C\N; ΔE = -147 kJ/mol
2. C=Cc1[nH]cnc1C; ΔE = -351 kJ/mol  ([1,3] shift of a group)
3. C=C=C=C(C)/N=C\N; ΔE = -131 kJ/mol
4. CC=C=C(C)N=C=N; ΔE = -161 kJ/mol
5. C=C1/C(=C\C)N1C=N; ΔE = -56 kJ/mol  ([1,5] hydrogen shift)
6. CC1=NC/1=C\CC=N; ΔE = -81 kJ/mol  ([1,5] shift of a group)

C#C/C(O)=C\C.SCCS
1. CCC(O)=C=CSCCS; ΔE = -100 kJ/mol  (addition)
2. C=C=C(O)C(C)SCCS; ΔE = -85 kJ/mol  (addition)
3. CC1C(O)=C1CSCCS; ΔE = -7 kJ/mol
4. C=C(SCCS)/C(O)=C\C; ΔE = -155 kJ/mol  (addition)
5. C#C[C@H](O)[C@H](C)SCCS; ΔE = -70 kJ/mol  (addition)